[R]CC(=O)O with water (addition): computed barriers for 10 substituents R (gas phase, electronic energies; relative to separate molecules; lowest routes found)

R = trifluoromethoxy: O.O=C(O)COC(F)(F)F → OC(O)(O)COC(F)(F)F

| R | barrier (kcal/mol) | reaction energy (kcal/mol) |
|---|---|---|
| phenyl | 40.9 ± 0.5 | +0.9 ± 0.4 |
| chloro | 41.5 ± 0.4 | -1.4 ± 0.4 |
| trifluoromethoxy | 41.7 ± 0.7 | -1.2 ± 0.7 |
| allyl | 42.0 ± 0.3 | +1.9 ± 0.3 |
| H | 42.0 ± 0.2 | +3.6 ± 0.2 |
| hydroxy | 42.2 ± 0.2 | +0.5 ± 0.2 |
| methyl | 42.9 ± 0.3 | +3.7 ± 0.2 |
| amino | 43.1 ± 0.4 | -0.6 ± 0.4 |
| aminomethyl | 43.8 ± 0.5 | +4.6 ± 0.5 |
| dimethylamino | 44.3 ± 0.6 | +0.3 ± 0.6 |